Computed barriers and reaction energies (gas phase, no zero-point energy; reactants and products apart; closed-shell steps only; machine-learned potential)

reactant: CN1CO[NH:3][CH:2]1[O:1]C
product: CN1CO[N:3]=[CH:2]1.C[OH:1]
bonds: broken O1–C2, N3–H4; formed O1–H4
reaction energy: +0.28 ± 0.02 eV
barrier: 1.99 ± 0.02 eV

reactant: CN1CO[NH:4][CH:3]1[O:2][CH3:1]
product: CN(CO[NH:4][CH3:1])[CH:3]=[O:2]
bonds: broken C1–O2, C3–N4; formed C1–N4
reaction energy: -0.79 ± 0.02 eV
barrier: 2.97 ± 0.02 eV

reactant: CO[CH:1]1[NH:2][O:3]C[N:4]1[CH3:5]
product: C([OH:3])[N:4]=[CH2:5].CO[CH:1]=[NH:2]
bonds: broken C1–N4, N2–O3, C5–H6; formed O3–H6
reaction energy: -0.73 ± 0.03 eV
barrier: 3.33 ± 0.09 eV

reactant: C=C1C2=[N:2]N1N=C2CF.O=[C:1]=CC=S
product: C=C1C2=C(CF)N=[N+]1[N:2]2[C:1](=O)/C=C\[S-]
bonds: formed C1–N2
reaction energy: -1.66 ± 0.10 eV
barrier: 0.10 ± 0.10 eV

reactant: CC[CH:1]([CH2:2]Br)[O:3]C(N)=[O:4]
product: CC/[CH:1]=[CH:2]\Br.NC(=[O:3])[OH:4]
bonds: broken C1–O3, C2–H5; formed O4–H5
reaction energy: +0.77 ± 0.03 eV
barrier: 2.16 ± 0.03 eV

reactant: C[CH2:1][CH:2](CBr)[O:3]C(N)=[O:4]
product: C/[CH:1]=[CH:2]/CBr.NC(=[O:3])[OH:4]
bonds: broken C1–H5, C2–O3; formed O4–H5
reaction energy: +0.67 ± 0.03 eV
barrier: 2.17 ± 0.03 eV

reactant: CC[CH:1]([CH2:2]Br)[O:3]C(N)=[O:4]
product: CC/[CH:1]=[CH:2]/Br.NC(=[O:3])[OH:4]
bonds: broken C1–O3, C2–H5; formed O4–H5
reaction energy: +0.79 ± 0.03 eV
barrier: 2.17 ± 0.03 eV

reactant: CCC(CBr)OC([NH2:1])=[O:2]
product: CCC(CBr)OC(=[NH:1])[OH:2]
bonds: broken N1–H3; formed O2–H3
reaction energy: +0.89 ± 0.03 eV
barrier: 2.30 ± 0.03 eV

reactant: CCC(CBr)[O:1][C:2](=O)[NH2:3]
product: CCC(CBr)[OH:1].O=[C:2]=[NH:3]
bonds: broken O1–C2, N3–H4; formed O1–H4
reaction energy: +1.00 ± 0.03 eV
barrier: 2.42 ± 0.03 eV

reactant: C=C1CC(=[NH:1])[O:2][CH:3]1[NH2:4]
product: C=C(CC([NH2:1])=[O:2])[CH:3]=[NH:4]
bonds: broken O2–C3, N4–H5; formed N1–H5
reaction energy: -0.40 ± 0.02 eV
barrier: 1.55 ± 0.02 eV

reactant: C=C1CC(=N)[O:1][CH:2]1[NH2:3]
product: C=C(CC(=N)[OH:1])[CH:2]=[NH:3]
bonds: broken O1–C2, N3–H4; formed O1–H4
reaction energy: +0.10 ± 0.02 eV
barrier: 2.02 ± 0.02 eV

reactant: C=C1C[C:1](=N)[O:2][CH:3]1[NH2:4]
product: C=C(C[C:1](=N)[NH2:4])[CH:3]=[O:2]
bonds: broken C1–O2, C3–N4; formed C1–N4
reaction energy: +0.05 ± 0.02 eV
barrier: 2.56 ± 0.02 eV

reactant: C=C1C[C:1](=[NH:2])[O:3]C1N
product: C=C(C[C:1]#[N:2])C(N)[OH:3]
bonds: broken C1–O3, N2–H4; formed O3–H4
reaction energy: +0.24 ± 0.02 eV
barrier: 3.04 ± 0.03 eV

reactant: C=C1C[C:1](=N)[O:2][CH:3]1N
product: C=C(C[CH:1]=N)[C:3](N)=[O:2]
bonds: broken C1–O2, C3–H4; formed C1–H4
reaction energy: -0.22 ± 0.02 eV
barrier: 3.43 ± 0.03 eV

reactant: C=[C:1]1CC(=N)O[CH:2]1[NH2:3]
product: C=[CH:1]CC(=N)O[CH:2]=[NH:3]
bonds: broken C1–C2, N3–H4; formed C1–H4
reaction energy: +0.65 ± 0.02 eV
barrier: 4.71 ± 0.02 eV

reactant: CCC(C)(CC)C(=N)[CH2:1][CH2:2][OH:3]
product: CCC(C)(CC)C(=N)[CH:1]=[CH2:2].[OH2:3]
bonds: broken C1–H4, C2–O3; formed O3–H4
reaction energy: +0.59 ± 0.03 eV
barrier: 3.00 ± 0.03 eV

reactant: CCC(C)(CC)C(=N)[CH2:1][CH2:2][OH:3]
product: CCC(C)(CC)C(=N)[CH3:1].[CH2:2]=[O:3]
bonds: broken C1–C2, O3–H4; formed C1–H4
reaction energy: +0.83 ± 0.03 eV
barrier: 4.09 ± 0.03 eV

reactant: C/[C:3](N)=C(/S)[CH3:4].CNN[C:1](C)=[S:2]
product: CNN[C@@H:1](C)[S:2][C@@:3](C)(N)C(S)=[CH2:4]
bonds: broken C4–H5; formed C1–H5, S2–C3
reaction energy: +0.23 ± 0.04 eV
barrier: 1.65 ± 0.04 eV

reactant: C[C@@:3]1([PH2:4])N[C@@H:2]1C(F)=[CH2:1]
product: C[C:3](N/[CH:2]=C(/F)[CH3:1])=[PH:4]
bonds: broken C2–C3, P4–H5; formed C1–H5
reaction energy: -0.69 ± 0.02 eV
barrier: 1.35 ± 0.03 eV

reactant: C=C(F)[C@@H:1]1N[C@:2]1(C)P
product: C=C(F)[CH-:1]/[NH+]=[C:2](/C)P
bonds: broken C1–C2
reaction energy: +0.49 ± 0.02 eV
barrier: 1.53 ± 0.03 eV

reactant: C[C@@:3]1([PH2:4])N[C@@H:2]1C(F)=[CH2:1]
product: C[C:3](N/[CH:2]=C(\F)[CH3:1])=[PH:4]
bonds: broken C2–C3, P4–H5; formed C1–H5
reaction energy: -0.84 ± 0.02 eV
barrier: 1.63 ± 0.02 eV

reactant: C=C(F)[C@H]1[NH:1][C@@:2]1(C)[PH2:3]
product: C=C(F)C([NH2:1])[C:2](C)=[PH:3]
bonds: broken N1–C2, P3–H4; formed N1–H4
reaction energy: -0.46 ± 0.02 eV
barrier: 2.02 ± 0.02 eV

reactant: C=C(F)[C@H]1[NH:1][C@:2]1(P)[CH3:3]
product: C=C(F)C([NH2:1])[C:2](P)=[CH2:3]
bonds: broken N1–C2, C3–H4; formed N1–H4
reaction energy: -0.30 ± 0.02 eV
barrier: 2.97 ± 0.02 eV

reactant: C=[C:1]([F:2])[C@H:3]1N[C@@]1(C)P
product: C=[C:1]=[C:3]1NC1(C)P.[FH:2]
bonds: broken C1–F2, C3–H4; formed F2–H4
reaction energy: +1.50 ± 0.03 eV
barrier: 3.62 ± 0.03 eV

reactant: Cl[C@@:1]12CC[C@@H](N1)[S:2][CH2:3][O:4]2
product: Cl[C:1]1=[NH+]C([S-:2])CC1.[CH2:3]=[O:4]
bonds: broken C1–O4, S2–C3
reaction energy: +2.13 ± 0.03 eV
barrier: 1.84 ± 0.03 eV

reactant: Cl[C@]12CC[C@H:1]([NH:2]1)[S:3]CO2
product: ClC1(OC[SH:3])CC[CH:1]=[N:2]1
bonds: broken C1–S3, N2–H4; formed S3–H4
reaction energy: +0.36 ± 0.03 eV
barrier: 1.91 ± 0.03 eV

reactant: Cl[C@]12C[CH2:1][C@H:2](N1)[S:3]CO2
product: ClC1(OC[SH:3])C[CH:1]=[CH:2]N1
bonds: broken C1–H4, C2–S3; formed S3–H4
reaction energy: +0.60 ± 0.03 eV
barrier: 2.11 ± 0.03 eV

reactant: C1O[C@:2]2([Cl:1])CC[C@H](S1)[NH:3]2
product: C1O[C:2]2=[N:3]C(CC2)S1.[ClH:1]
bonds: broken Cl1–C2, N3–H4; formed Cl1–H4
reaction energy: +2.40 ± 0.03 eV
barrier: 2.88 ± 0.03 eV

reactant: C1O[C@:2]2([Cl:1])N[C@@H](C[CH2:3]2)S1
product: C1O[C:2]2=[CH:3]CC(N2)S1.[ClH:1]
bonds: broken Cl1–C2, C3–H4; formed Cl1–H4
reaction energy: +2.42 ± 0.03 eV
barrier: 3.05 ± 0.03 eV

reactant: Cl[C@:1]12OCS[C@H](C[CH2:2]1)[NH:3]2
product: Cl[C:1]1=[CH:2]CC([NH2:3])SCO1
bonds: broken C1–N3, C2–H4; formed N3–H4
reaction energy: +0.69 ± 0.03 eV
barrier: 3.70 ± 0.03 eV

reactant: C[C@@H]1C[C@@:2](C)(C(O)=[CH2:1])[S:4][CH2:3]1
product: CC(C/[C:2](C)=C(/O)[CH3:1])[CH:3]=[S:4]
bonds: broken C2–S4, C3–H5; formed C1–H5
reaction energy: +0.78 ± 0.03 eV
barrier: 2.23 ± 0.03 eV

reactant: C[C@H]1CS[C@](C)([C:2](=[CH2:1])[OH:3])C1
product: C[C@H]1CS[C@](C)([C:2]#[CH:1])C1.[OH2:3]
bonds: broken C1–H4, C2–O3; formed O3–H4
reaction energy: +1.35 ± 0.03 eV
barrier: 3.49 ± 0.03 eV

reactant: C=[C:1]([OH:2])[C@:3]1(C)C[C@@H](C)CS1
product: C=[C:1]=[O:2].C[C@H]1CS[C@@H:3](C)C1
bonds: broken C1–C3, O2–H4; formed C3–H4
reaction energy: +0.75 ± 0.03 eV
barrier: 3.74 ± 0.03 eV

reactant: O=C1CC([CH3:2])=C(C=[CH2:1])O1
product: O=C1CC(=[CH2:2])/C(=C\[CH3:1])O1
bonds: broken C2–H3; formed C1–H3
reaction energy: +0.18 ± 0.02 eV
barrier: 1.83 ± 0.02 eV

reactant: C[C:2]1=C(C=[CH2:1])OC(=O)C1
product: C[C:2]12CC(=O)OC1=C[CH2:1]2
bonds: formed C1–C2
reaction energy: +1.17 ± 0.02 eV
barrier: 2.42 ± 0.02 eV

reactant: C=CC1=[C:1](C)[CH2:2][C:3](=O)[O:4]1
product: C=CC([CH:1](C)[CH:2]=[C:3]=O)=[O:4]
bonds: broken C2–H5, C3–O4; formed C1–H5
reaction energy: +1.07 ± 0.02 eV
barrier: 2.50 ± 0.02 eV

reactant: C=CC1=C(C)[CH2:1][C:2](=O)[O:3]1
product: C=CC(/C(C)=[CH:1]\[CH:2]=O)=[O:3]
bonds: broken C1–H4, C2–O3; formed C2–H4
reaction energy: +1.02 ± 0.02 eV
barrier: 2.75 ± 0.02 eV

reactant: C=CC1=C(C)[CH2:1]C(=[O:2])O1
product: C=Cc1oc([OH:2])[cH:1]c1C
bonds: broken C1–H3; formed O2–H3
reaction energy: +0.52 ± 0.02 eV
barrier: 3.41 ± 0.02 eV

reactant: NCC(=O)[CH:1]=[S:2].O=CO/[N:4]=C/[NH2:3]
product: NCC(=O)[CH2:1][S:2][N:4](C=[NH:3])OC=O
bonds: broken N3–H5; formed C1–H5, S2–N4
reaction energy: -0.27 ± 0.04 eV
barrier: 0.98 ± 0.04 eV

reactant: NC[C:1](C=S)=[O:2].O=CO/[N:4]=C/[NH2:3]
product: NC[C:1](C=S)([OH:2])[N:4](C=[NH:3])OC=O
bonds: broken N3–H5; formed C1–N4, O2–H5
reaction energy: -0.21 ± 0.04 eV
barrier: 1.24 ± 0.04 eV

reactant: NP/[CH:1]=[C:2]1\NO1.O=C/[N:3]=C1/C[PH:4]1
product: NP[CH2:1][C:2]1([N:3](C=O)C2=[P:4]C2)NO1
bonds: broken P4–H5; formed C1–H5, C2–N3
reaction energy: -1.75 ± 0.04 eV
barrier: 1.27 ± 0.04 eV